Calculated reactions (gas phase, no zero-point energy; from a machine-learned potential)

product, barrier (kcal/mol)

# OB(O)C(Cl)C[S-]
[O-]B(O)SCCCl	42.2 ± 0.5
O[B-](O)=CC=[SH+].[Cl-]	44.4 ± 0.5  (loss of chloride)
C=C(Cl)B(O)O.[SH-]	44.9 ± 0.5
OB(O)C1CS1.[Cl-]	49.4 ± 2.1  (loss of chloride)

---

# CN[C@]1(F)O[C@@H](C)O[C@@H]1C
C/N=C1\O[C@@H](C)O[C@@H]1C.F	32.7 ± 0.7  (loss of hydrogen fluoride)
C/N=C(\F)[C@@H](C)O[C@H](C)O	50.1 ± 0.7
CNC(=O)[C@@H](C)O[C@H](C)F	53.0 ± 0.7
C=CO[C@H](C)[C@](O)(F)NC	67.6 ± 0.7